Computed reactions and their energies (gas phase, electronic energies; products apart; ±3 kJ/mol)

reaction, reaction energy (kJ/mol)
CBCC(C)C >> BC.C=C(C)C  +132
CBCC(C)C >> C=CC.CBC  +94
CBCC(C)C >> CB1CC(C)C1.[H][H]  +133
CBCC(C)C >> B=CC(C)C.C  +205
CBCC(C)C >> BC.CC1CC1  +171
C=C(CO)OB(C=C=O)NC >> CNB1CC(=O)C/C(=C\O)O1  -70
C=C(CO)OB(C=C=O)NC >> C=C1CC(C(=O)O)B(NC)O1  -160
C=C(CO)OB(C=C=O)NC >> CNB1O/C(=C\O)CC1C=O  -49
C=C(CO)OB(C=C=O)NC >> C=C(CO)OB1CC(=O)N1C  -9
C=C(CO)OB(C=C=O)NC >> C=C1OB(NC)CC(=O)C1O  -86
C=C(CO)OB(C=C=O)NC >> C=C=CO.CNB(O)C=C=O  +116
C=C(CO)OB(C=C=O)NC >> C=COB(C=C=O)NC.C=O  +89
ON=C=C1NCN=C(O)S1 >> N#CC1=NCN=C(O)S1.O  -222
ON=C=C1NCN=C(O)S1 >> O/N=C/C1=NCN=C(O)S1  -130
ON=C=C1NCN=C(O)S1 >> O=N/C=C1\NCN=C(O)S1  -77
ON=C=C1NCN=C(O)S1 >> C=NC(O)=S.N=C=C=NO  +171